Calculated relative energies of isomers, kcal/mol (gas phase, electronic energies; best shapes found; from a machine-learned potential, ±0.6 kcal/mol)

isomer,energy
CC(=O)CC(=O)C=S,0.0
C=C(O)C(=S)C(C)=O,1.9
C=C(O)CC(=O)C=S,10.9
CC1(O)CC(=O)C1=S,13.2
CC(=O)CC(O)=C=S,15.1
CC1(O)C=C(O)C1=S,15.3
C=C(O)CC(O)=C=S,27.4